Calculated reaction energies (gas phase, electronic energies; products apart; from a machine-learned potential, ±0.7 kcal/mol)

C=C(SCO)C(C)(C)CO

| product | reaction energy (kcal/mol) |
|---|---|
| C=O.CC(=S)C(C)(C)CO | 14.0 |
| C=C(S)C(C)(C)CO.C=O | 19.4 |
| CC(C)(CO)C1COCS1 | -7.1 |
| C=C(SCO)C(C)C.C=O | 20.3 |